[R]C=CC#N with formic acid (addition): calculated barriers against R (gas phase, electronic energies; relative to separate molecules; closed-shell steps only; lowest routes found; machine-learned potential, ±3 kJ/mol)

R = cyano: N#C/C=C/C#N.O=CO → N#CC(C=C=N)C(=O)O

| R | barrier (kJ/mol) | reaction energy (kJ/mol) |
|---|---|---|
| isopropyl | 299 | -3 |
| 2-thienyl | 300 | 20 |
| trifluoromethyl | 301 | -11 |
| cyano | 303 | 5 |
| cyclopropyl | 310 | 7 |